Computed reactions, easiest found (electronic energies, gas phase; reactants and products apart; from a machine-learned potential, ±0.7 kcal/mol)

Start: B.CC(=O)F

| product | barrier (kcal/mol) | reaction energy (kcal/mol) | kind |
|---|---|---|---|
| C/C=[O+]\[BH2-]F | 9 | -44 |  |

Start: B.CC(=O)CC(=O)F

| product | barrier (kcal/mol) | reaction energy (kcal/mol) | kind |
|---|---|---|---|
| BF.CC(=O)CC=O | 9 | -36 |  |
| [BH3-]O/C(F)=C\C(C)=[OH+] | 56 | -16 | addition |

Start: B.O=C(F)COC(F)(F)F

| product | barrier (kcal/mol) | reaction energy (kcal/mol) | kind |
|---|---|---|---|
| BF.O=CCOC(F)(F)F | 15 | -37 |  |
| O=C(F)COC(F)(F)BF.[H][H] | 43 | -36 |  |
| BOC(F)(F)F.CC(=O)F | 49 | -45 |  |

Start: FB(F)F.N#CCCC(=O)F

| product | barrier (kcal/mol) | reaction energy (kcal/mol) | kind |
|---|---|---|---|
| N#CCCC(F)(F)OB(F)F | 26 | 2 |  |
| FC1=[N+]=C(O[B-](F)(F)F)CC1 | 91 | -7 |  |

Start: FB(F)F.NCC(=O)F

| product | barrier (kcal/mol) | reaction energy (kcal/mol) | kind |
|---|---|---|---|
| NCC(F)(F)OB(F)F | 23 | 3 |  |
| F[B-](F)(F)[OH+]C1(F)CN1 | 55 | 26 |  |

Start: FB(F)F.O=C(F)CCO

| product | barrier (kcal/mol) | reaction energy (kcal/mol) | kind |
|---|---|---|---|
| F[B-](F)(F)[OH+]C1(F)CCO1 | 43 | 11 |  |
| F.F[B-](F)(F)OC1=[O+]CC1 | 45 | 10 |  |